Computed reactions, easiest found (electronic energies, gas phase; relative to separate molecules; products apart, ions in contact; closed-shell steps only; machine-learned potential)

OC1=NC(=S)ON2CC12
  O=NC/C=C(/O)N=C=S   barrier 24.0 ± 0.7 kcal/mol, ΔE = +3.2 ± 0.6 kcal/mol
  O=C1NC(=S)ON2CC12   barrier 34.0 ± 0.6 kcal/mol, ΔE = -14.0 ± 0.6 kcal/mol  ([1,3] hydrogen shift)
CC(=O)NN1NO1.O=C1CPC1F
  C/C(=N/N1NO1)O[C@@]1(O)CP[C@H]1F   barrier 39.9 ± 0.9 kcal/mol, ΔE = +2.4 ± 0.9 kcal/mol  (addition)
C/C(=C\N)SN.ClCOBr
  C[C@@](OCCl)(SN)[C@@H](N)Br   barrier 20.9 ± 2.1 kcal/mol, ΔE = -50.6 ± 0.7 kcal/mol
  C/C(=C\N)[S+](N)Br.[O-]CCl   barrier 37.3 ± 2.1 kcal/mol, ΔE = +23.1 ± 2.1 kcal/mol  (halogen transfer)
CC(CF)[Si](C)(C)C
  C=CC.C[Si](C)(C)F   barrier 39.1 ± 0.6 kcal/mol, ΔE = -25.5 ± 0.6 kcal/mol  (loss of propene)
  C=C(C)[Si](C)(C)C.F   barrier 58.5 ± 0.6 kcal/mol, ΔE = +10.8 ± 0.6 kcal/mol  (loss of hydrogen fluoride)
  C[Si](C)(C)C1CC1.F   barrier 82.7 ± 0.6 kcal/mol, ΔE = +17.5 ± 0.6 kcal/mol  (loss of hydrogen fluoride)
  C=C[Si](C)(C)C.CF   barrier 89.2 ± 0.6 kcal/mol, ΔE = +26.4 ± 0.6 kcal/mol  (loss of fluoromethane)
  C=CCF.C[SiH](C)C   barrier 92.2 ± 0.6 kcal/mol, ΔE = +32.9 ± 0.6 kcal/mol
  C=[Si](C)C.CCCF   barrier 94.1 ± 0.6 kcal/mol, ΔE = +51.1 ± 0.6 kcal/mol
CCC1=NC1O.CN1CC=CC1
  CCC1=N[C@@H]2CN(C)C[C@@H]2[C@@H]1O   barrier 47.0 ± 2.2 kcal/mol, ΔE = -59.4 ± 0.8 kcal/mol
  CCC1=N[C@@H]1O[C@H]1CCN(C)C1   barrier 52.1 ± 0.8 kcal/mol, ΔE = -17.8 ± 0.8 kcal/mol  (addition)
C=C1NC(C)C(CC)=C1N
  CCC1=C(N)C(C)=NC1C   barrier 65.7 ± 0.7 kcal/mol, ΔE = -7.7 ± 0.7 kcal/mol  ([1,3] hydrogen shift)
  C=C1[N-][C@@H](C)[C@@H](CC)C1=[NH2+]   barrier 79.2 ± 0.8 kcal/mol, ΔE = +42.7 ± 2.1 kcal/mol  (hydrogen shift)